Loss of hydrogen bromide, calculated (electronic energies, gas phase; products apart; closed-shell steps only; from a machine-learned potential, ±2 kJ/mol)

barrier, reaction energy in kJ/mol
CCC[C@H](Br)[C@@H](C)Br | Br.C=CC(Br)CCC | 219 | 95
CCCC(O)C(=N)Br | Br.CCCC(O)C#N | 143 | 40
CCCC(=O)C(C)(O)Br | Br.CCCC(=O)C(C)=O | 141 | 63
C=C1CONC1(S)Br | Br.C=C1CONC1=S | 45 | 3
CC/C(CCC=S)=C(\C)Br | Br.C=C=C(CC)CCC=S | 260 | 138
C/C(S)=C(/O)OCBr | Br.OC1=C(S)CCO1 | 284 | -4
CCC[C@H](Br)[C@@H](C)Br | Br.CC/C=C/C(C)Br | 213 | 85
C[C@H]1ON[C@H](Br)O1 | Br.CC1OC=NO1 | 83 | 20
C=C1CONC1(S)Br | Br.C=C1CON=C1S | 72 | -4
CCCC(O)C(=N)Br | Br.N=C1CCCC1O | 267 | 27
CCCC(=O)C(C)(O)Br | Br.C=C(O)C(=O)CCC | 155 | 80
CCC[C@H](Br)[C@@H](C)Br | Br.C/C=C(\Br)CCC | 233 | 85